Calculated reaction energies (gas phase, no zero-point energy; relative to separate molecules; ±3 kJ/mol)

Start: C=CO.N#CCC1=CCC1
  N=C(CC=O)CC1=CCC1   reaction energy -61 kJ/mol  (addition)
  N#CCC1(CC=O)CCC1   reaction energy -144 kJ/mol  (addition)
  N#CC[C@@H]1CC[C@H]1CC=O   reaction energy -151 kJ/mol  (addition)
  C[C@@H](O)[C@@H]1CC/C1=C\C#N   reaction energy -121 kJ/mol  (addition)
  OCCN=C=CC1=CCC1   reaction energy +21 kJ/mol  (addition)